Computed reactions and their energies (gas phase, no zero-point energy; products apart; closed-shell steps only; ±0.04 eV)

reaction, reaction energy (eV)
C/N=C(\Cc1ccncc1)OC -> C=N[C@@]1(OC)C[C@]12C=CN=CC2 | 2.17
C/N=C(/Cc1ccccc1)OC -> C.C=NC(=O)Cc1ccccc1 | 0.00
C#CCC/N=C(\CB(O)O)OC -> C#CCC/[NH+]=C(\CB([O-])O)OC | 1.27
C#CCC/N=C(\CB(O)O)OC -> C=C=CC(CB(O)O)(N=C)OC | 0.65
C#CCC/N=C(\CB(O)O)OC -> C#CC/C=N/C(=C)OC.OBO | 1.88
C#CCC/N=C(\CB(O)O)OC -> C#CCC/[NH+]=C(/CO)CB([O-])O | 1.24
CO/C(CS(C)(=O)=O)=N\COC(F)(F)F -> CO/C(=C/S(C)(=O)=O)NCOC(F)(F)F | 0.00
CO/C(CS(C)(=O)=O)=N\COC(F)(F)F -> CO/C(=C\S(C)(=O)=O)NCOC(F)(F)F | 0.29
CO/C(CS(C)(=O)=O)=N\COC(F)(F)F -> C=S(=O)(O)C/C(=N/COC(F)(F)F)OC | 1.94
CO/C(CS(C)(=O)=O)=N\COC(F)(F)F -> C.CS(=O)(=O)CC(=O)/N=C/OC(F)(F)F | -0.13
CO/C(CS(C)(=O)=O)=N\COC(F)(F)F -> C=O.CS(=O)(=O)C/C=N/COC(F)(F)F | 0.96
C=C(C)C/N=C(/CC1CO1)OC -> C=C(C)C/N=C(/CCC=O)OC | -1.01
C=C(C)C/N=C(/CC1CO1)OC -> C=C1CN[C@@](C[C@@H]2CO2)(OC)C1 | -0.23
C=C(C)C/N=C(/CC1CO1)OC -> C.C=C(C)/C=N/C(=O)CC1CO1 | -0.36
CO/C(C)=N\CC(F)F -> C.CC(=O)/N=C/C(F)F | 0.18
CO/C(C)=N\CC(F)F -> C.CC(=O)/N=C\C(F)F | 0.20
CO/C(C)=N\CC(F)F -> C/C=N/CC(F)F.C=O | 0.87
CO/C(CF)=N\CS(C)(=O)=O -> C.CS(=O)(=O)/C=N\C(=O)CF | 0.30
CO/C(CCO)=N\COc1ccccc1 -> C=N[C@@](CCO)(OC)[C@H]1C=CC=CC1=O | 1.02
CO/C(CCO)=N\COc1ccccc1 -> C.O=C(CCO)/N=C/Oc1ccccc1 | -0.42